Isomers, calculated energies in kcal/mol (electronic energies, gas phase; best shapes found; machine-learned potential, ±0.7 kcal/mol)

N[C@@H]1CCS[C@H](NSCl)C1  0.0
NC(C/C=N/SCl)CCS  20.7
CC(N)CCS/C=N/SCl  21.0

CC/N=C1\N[C@@H](C)[C@H]1CCF  0.0
CCN=C=C(CCF)C(C)N  11.8
CCNC1=C(CCF)C(C)N1  13.5

CC(/C=N\C#N)=C/N  0.0
CC1=CN=C=NC1N  29.4
CC1C=N[C]N=C1N  40.4

C=C1CSN/C(=N\C)N1  0.0
C=C(N)CSN=C=NC  17.3
C[N-]C1=N[S+]2CC2(N)C1  27.3